Hydrogen shift, calculated (electronic energies, gas phase; closed-shell steps only; machine-learned potential, ±0.02 eV)

(reaction energy; eV)
C[C@H]1NC[C@@H](N)C1=O | CC1[NH2+]CC(N)=C1[O-] | +1.57
CNC1=C=CNCC1Cl | CNC1=C(Cl)C[NH2+]C=[C-]1 | +1.36
CN1[C@H](O)CC[C@H]1P | C[NH+]1C(P)[CH-]CC1O | +2.68
FC1=C(CP)CCN1 | FC1=[NH+][CH-]CC1CP | +1.54
CC1=CCCN1C | CC1=C[CH-]C[NH+]1C | +2.20
CO[C@H]1OC=C([C@@H]2CCO2)S1 | COC1=[S+][C-](C2CCO2)CO1 | +1.91
Br[C@H]1SCC2=N[C@H]1SB2 | Br[C@H]1[S+]=CC2=[BH-]S[C@@H]1N2 | -0.28
C=C1OCOB1CC | C=C1OC=[O+][BH-]1CC | +1.05
CCS[C@H]1CCN[C@H]1C | CCS[C-]1CC[NH2+]C1C | +2.52
C[C@H]1O[C@@]2(F)C[C@@H]1[SiH2]2 | C[C@H]1[OH+][C@@]2(F)C[C@@H]1[SiH-]2 | +2.31